Calculated reactions and barriers (gas phase, electronic energies; products apart; ±1.8 kJ/mol)

N/C([SiH3])=[C:1](\[OH:2])[F:3] → NC([SiH3])=[C:1]=[O:2].[FH:3] (loss of hydrogen fluoride): broken C1-F3, O2-H4; formed F3-H4; reaction energy 56 kJ/mol, activation energy 228 kJ/mol

O/C(F)=C(\[NH2:1])[SiH3:2] → O/C(F)=C1\[NH:1][SiH2:2]1.[H:3][H:4] (loss of hydrogen): broken N1-H3, Si2-H4; formed N1-Si2, H3-H4; reaction energy 197 kJ/mol, activation energy 351 kJ/mol